Calculated reactions, lowest barriers found (gas phase, no zero-point energy; reactants and products apart; closed-shell steps only; from a machine-learned potential)

From C=C[C@@]1(ON)[C@@H](C)N[C@H]1F

| product | barrier (kcal/mol) | reaction energy (kcal/mol) |
|---|---|---|
| C=C[C@]1(ON)C=N[C@@H]1C.F | 44.7 ± 0.7 | 16.9 ± 0.7 |
| C/C=C(/ON)C(C)/N=C/F | 56.8 ± 0.7 | -6.8 ± 0.7 |
| C=C/C(=C\C)ON.N=CF | 65.4 ± 2.1 | 8.8 ± 0.7 |

From NCC[SiH3].O=NC(O)=C=S

| product | barrier (kcal/mol) | reaction energy (kcal/mol) |
|---|---|---|
| NCC[SiH2][N+](=O)/C(O)=C/[S-] | 5.3 ± 0.7 | -62.0 ± 0.7 |

From N=C=C(C=O)N=C1NN1

| product | barrier (kcal/mol) | reaction energy (kcal/mol) |
|---|---|---|
| N=C1N=C(C=O)C(=N)N1 | 21.8 ± 0.6 | -80.5 ± 0.6 |
| N#C/C(=C\O)N=C1NN1 | 26.8 ± 0.6 | -17.2 ± 0.6 |
| N=C=C(C=O)[N-]C1=N[NH2+]1 | 45.1 ± 0.7 | 12.9 ± 0.7 |
| N=C=C(C=O)N=C=NN | 46.3 ± 0.6 | -14.9 ± 0.6 |
| N#C/C(C=O)=N\C1NN1 | 47.2 ± 0.7 | -20.2 ± 0.7 |
| O=CC1(N=C2NN2)C=N1 | 64.5 ± 0.6 | 18.4 ± 0.6 |

From CCC1=C(C)CC(O)O1

| product | barrier (kcal/mol) | reaction energy (kcal/mol) |
|---|---|---|
| CCC(=O)C(C)CC=O | 43.1 ± 0.4 | -2.2 ± 0.4 |
| CC/C(O)=C(\C)CC=O | 45.0 ± 0.4 | 7.2 ± 0.4 |
| CCC(=O)C(C)/C=C/O | 70.8 ± 0.4 | 7.4 ± 0.4 |
| CCC(OC=O)=C(C)C | 86.0 ± 0.4 | 1.1 ± 0.4 |

From CN(S)C=O

| product | barrier (kcal/mol) | reaction energy (kcal/mol) |
|---|---|---|
| C/N=C/OS | 48.0 ± 0.4 | 23.1 ± 0.3 |
| CN1SC1O | 58.6 ± 0.4 | 22.1 ± 0.3 |
| C=[N+]([S-])C=O.[H][H] | 65.9 ± 0.4 | 48.5 ± 0.4 |
| CO/C=N/S | 69.5 ± 0.4 | 16.4 ± 0.3 |
| C=O.CN=S | 87.7 ± 0.4 | 53.4 ± 2.0 |

From C[C@H]1C[C@@]2(O)CN1[C@H](C)S2

| product | barrier (kcal/mol) | reaction energy (kcal/mol) |
|---|---|---|
| C[C@H]1CC(=O)CN1[C@H](C)S | 54.7 ± 0.7 | 0.5 ± 0.7 |
| CC(C)N1CC(=O)SC1C | 80.3 ± 0.7 | -5.6 ± 0.7 |
| C[C@H]1CC(=O)S[C@@H](C)N1C | 82.2 ± 0.7 | -4.4 ± 0.7 |